Computed reactions, easiest found (gas phase, electronic energies; reactants and products apart; closed-shell steps only)

C[C@@]1(N)S[C@]1(C)N

| product | barrier (kcal/mol) | reaction energy (kcal/mol) | kind |
|---|---|---|---|
| C=C(N)C(C)(N)S | 32.8 ± 0.5 | 4.9 ± 0.5 |  |
| CC(C)(N)C(N)=S | 40.1 ± 0.5 | -14.8 ± 0.5 |  |
| CC(=N)C(C)(N)S | 51.6 ± 0.5 | -1.0 ± 0.5 |  |
| C[C@]1(N)SC[C@H]1N | 79.1 ± 0.6 | 2.7 ± 0.5 |  |
| C.CC1(N)SC1=N | 111.2 ± 0.5 | 20.1 ± 0.5 | loss of methane |

* * *

CCC1=C(C)CCNN1

| product | barrier (kcal/mol) | reaction energy (kcal/mol) | kind |
|---|---|---|---|
| CCC1=C(C)[CH-]CN[NH2+]1 | 61.6 ± 0.6 | 59.6 ± 0.6 | hydrogen shift |
| C=C/C(C)=C(/CC)NN | 76.8 ± 0.6 | 15.4 ± 0.6 |  |
| C.C=C1CCNNC1=C | 85.1 ± 2.1 | 23.0 ± 0.6 | loss of methane |

* * *

C=C(F)C(C)=O.CC(O)(Br)CO

| product | barrier (kcal/mol) | reaction energy (kcal/mol) | kind |
|---|---|---|---|
| C/C(O)=C(\F)COC(C)(Br)CO | 36.2 ± 0.9 | -0.4 ± 0.8 | addition |
| C=C(F)[C@](C)(O)OC[C@@](C)(O)Br | 41.4 ± 0.8 | -5.2 ± 0.8 | addition |

* * *

N[C@H]1N[C@@H]1CS

| product | barrier (kcal/mol) | reaction energy (kcal/mol) | kind |
|---|---|---|---|
| N=CC(N)CS | 50.3 ± 0.4 | -11.9 ± 0.4 |  |
| N.SCC1C=N1 | 57.8 ± 0.4 | 26.3 ± 0.4 | loss of ammonia |
| NC(N)/C=C\S | 66.2 ± 0.4 | -9.9 ± 0.4 |  |